Lowest calculated barriers found (gas phase, no zero-point energy; products apart; machine-learned potential, ±0.8 kcal/mol)

Reactant: CC(=O)OC(CC#N)C(=O)O
Product: CC(=O)O.N#C/C=C\C(=O)O
Barrier: 50 kcal/mol
Reaction energy: 15 kcal/mol

Reactant: CC(=O)OC(CC#N)C(=O)O
Product: CC(=O)OC1CC(=N)OC1=O
Barrier: 63 kcal/mol
Reaction energy: 3 kcal/mol

Reactant: CC(=O)OC(CC#N)C(=O)O
Product: C[C@]1(O)N=C=C[C@H](C(=O)O)O1
Barrier: 71 kcal/mol
Reaction energy: 64 kcal/mol

Reactant: CC(=O)OC(CC#N)C(=O)O
Product: CC(=O)OC(CC#N)=C(O)O
Barrier: 76 kcal/mol
Reaction energy: 25 kcal/mol

Reactant: CC(=O)OC(CC#N)C(=O)O
Product: C=C(O)OC(CC#N)C(=O)O
Barrier: 77 kcal/mol
Reaction energy: 28 kcal/mol

Reactant: CC(=O)OC(CC#N)C(=O)O
Product: CC(=O)OCCC#N.O=C=O
Barrier: 81 kcal/mol
Reaction energy: -7 kcal/mol

Reactant: CC(=O)OC(CC#N)C(=O)O
Product: CC(=O)OC(=C=O)CC#N.O
Barrier: 84 kcal/mol
Reaction energy: 45 kcal/mol

Reactant: CC(=O)OC(CC#N)C(=O)O
Product: CC(=O)CC#N.O=CC(=O)O
Barrier: 93 kcal/mol
Reaction energy: 31 kcal/mol